Isomers, calculated energies in kcal/mol (gas phase, electronic energies; best shapes found)

CCC1=CSCCO1  0
C=CSCC(=O)CC  3 ± 1
C=COC(C=S)CC  24 ± 1

F[C@@]1(Cl)S[C@]2(CS)CC[C@H]1C2  0
CC[C@H]1C/C(=C/S)S[C@@]1(F)Cl  11 ± 1
CC[C@H]1C/C(=C\S)S[C@@]1(F)Cl  14 ± 1
F[C@](S)(Cl)[C@@H]1C=C(CS)CC1  14 ± 1
C=C1CC[C@@H](CS)[C@](F)(Cl)S1  15 ± 1
F[C@](S)(Cl)[C@H]1CC/C(=C\S)C1  16 ± 1
F[C@](S)(Cl)[C@H]1CC=C(CS)C1  16 ± 1

CC1CC(Cl)=N/C1=C\S  0
C[C@@H]1C[C@@H](Cl)N=C1C=S  4 ± 1
C[C@@H]1C[C@@H](Cl)NC1=C=S  14 ± 1
C=CCC(Cl)N=C=CS  37 ± 1
CCCC(Cl)N=C=C=S  48 ± 2

C/N=C(\C)C(=S)C(C)N  0
CN/C(C)=C(/[S-])C(C)=[NH2+]  3 ± 1
C/N=C(\C)[C@@]1(S)C[C@@H]1N  12 ± 1